Calculated barriers (gas phase, electronic energies; relative to separate molecules; closed-shell steps only; ±0.8 kcal/mol)

Start: CC1CNN1.COCC(C)=N

| product | barrier (kcal/mol) |
|---|---|
| C.COCC(=N)N1NCC1C | 82.6 |